[R]CC(=O)SCOC(C)=O ([1,3] hydrogen shift): calculated barriers against R (electronic energies, gas phase; closed-shell steps only; lowest routes found; from a machine-learned potential, ±0.8 kcal/mol)

R = 2-furyl: CC(=O)OCSC(=O)Cc1ccco1 → CC(=O)OCS/C(O)=C/c1ccco1

barrier, kcal/mol
CC(=O)OCSC(C)=O → C=C(O)SCOC(C)=O: 70.9
CC(=O)OCSC(=O)CC(F)F → CC(=O)OCS/C(O)=C/C(F)F: 70.1
CC(=O)OCSC(=O)CC#N → CC(=O)OCS/C(O)=C/C#N: 66.6
CC(=O)OCSC(=O)Cc1ccco1 → CC(=O)OCS/C(O)=C/c1ccco1: 70.3
CCC(=O)SCOC(C)=O → C/C=C(\O)SCOC(C)=O: 75.1
CC(=O)CCC(=O)SCOC(C)=O → CC(=O)C/C=C(\O)SCOC(C)=O: 75.0